Partners for C=NCS(C)(=O)=O: lowest calculated barriers found (gas phase, no zero-point energy; relative to separate molecules; products apart, ions in contact; closed-shell steps only; ±0.7 kcal/mol)

| partner | products | barrier (kcal/mol) | reaction energy (kcal/mol) |
|---|---|---|---|
| N,N-dimethylvinylamine | C=NCS(=C)(=O)[O-].CC=[N+](C)C | 31.1 | 28.8 |
| phosphine | C=NCS(C)=O.O=[PH3] | 74.4 | -0.6 |
| dimethylborane | C=NC[SH](C)(=O)OB(C)C | 25.4 | 14.1 |
| phosphaethene | C=NC=S(C)(=O)OPC | 38.4 | 5.9 |
| silane | C=NC[SH](C)(=O)O[SiH3] | 40.9 | 19.6 |
| isoprene | C=CC(C)(C)OS(=C)(=O)CN=C | 60.4 | 36.0 |